[R]C=N (loss of hydrogen): calculated barriers for 12 substituents R (electronic energies, gas phase; closed-shell steps only; lowest routes found)

R = isopropyl: CC(C)C=N → CC(C)C#N.[H][H]

barrier, kJ/mol
CC(C)C=N → CC(C)C#N.[H][H]: 410 ± 1
N=CCCl → N#CCCl.[H][H]: 429 ± 1
N=CCl → N#CCl.[H][H]: 429 ± 1
N=CC1CC1 → N#CC1CC1.[H][H]: 432 ± 9
N=CCF → N#CCF.[H][H]: 432 ± 1
C=N → C#N.[H][H]: 433 ± 1
C=C(C)C=N → C=C(C)C#N.[H][H]: 433 ± 2
N=CBr → N#CBr.[H][H]: 435 ± 2
N=CF → N#CF.[H][H]: 439 ± 1
CS(=O)(=O)C=N → CS(=O)(=O)C#N.[H][H]: 440 ± 2
N=CC=O → N#CC=O.[H][H]: 446 ± 1
N=CO → N#CO.[H][H]: 451 ± 1